Isomers by computed energy, kcal/mol (gas phase, no zero-point energy; best shapes found; from a machine-learned potential, ±0.5 kcal/mol)

isomer,energy
C#CC/C=C(/C)C=O,0
C#C/C=C\C(C)=C\O,3
CC1=CC=C=CC1O,18
C[C@H]1C=CC#C[C@H]1O,30
C[C@]12C=CC1=C[C@H]2O,45

isomer,energy
CC1CC(=O)CS1,0
OC1=CSCCC1,9
C=C1CSC(C)O1,18
C=C(O)CCC=S,28
C=CSCC(=C)O,30

isomer,energy
N=C1CCS/C1=C/N,0
N=CC1=C(N)CCS1,1
CCS/C(C#N)=C/N,5
N/C=C1/SCC=C1N,7

isomer,energy
C=C(C)/C(=C/F)CC,0
C=C/C=C(/CC)CF,3
CCC(CF)=C1CC1,21
CCC1=C(CC)C1F,23